Computed reactions, easiest found (gas phase, no zero-point energy; products apart; closed-shell steps only; ±0.5 kcal/mol)

{
  "reactant": "CNNCCOC",
  "reactions_kcal_mol": [
    {
      "product": "CN.COCC=N",
      "barrier": 67.3,
      "reaction_energy": -6.1,
      "type": "loss of methylamine"
    },
    {
      "product": "C=N.COCCN",
      "barrier": 71.2,
      "reaction_energy": -4.7
    }
  ]
}